Calculated barriers (gas phase, no zero-point energy; from a machine-learned potential)

Reactant: C[SiH2]C(C)Cl
Product: CC[SiH](C)Cl
Barrier: 50.0 ± 0.3 kcal/mol

Reactant: C[SiH2]C(C)Cl
Product: C=C[SiH2]C.Cl
Barrier: 55.4 ± 0.3 kcal/mol

Reactant: C[SiH2]C(C)Cl
Product: C/C=[SiH]/C.Cl
Barrier: 73.9 ± 2.0 kcal/mol

Reactant: C[SiH2]C(C)Cl
Product: C/C=[SiH]\C.Cl
Barrier: 74.4 ± 2.0 kcal/mol

Reactant: C[SiH2]C(C)Cl
Product: C=[SiH]C(C)Cl.[H][H]
Barrier: 92.3 ± 0.3 kcal/mol

Reactant: C[SiH2]C(C)Cl
Product: C[Si@@H]1C[C@H]1Cl.[H][H]
Barrier: 94.6 ± 0.4 kcal/mol

Reactant: C[SiH2]C(C)Cl
Product: C/[SiH]=C(\C)Cl.[H][H]
Barrier: 99.2 ± 0.4 kcal/mol